Computed reactions, easiest found (gas phase, electronic energies; reactants and products apart; closed-shell steps only; machine-learned potential)

Reactions of CCC1(S)C(=S)C(C)=C1N

| product | barrier (kJ/mol) | reaction energy (kJ/mol) | kind |
|---|---|---|---|
| CC/C(S)=C(/N)C(C)=C=S | 131 ± 3 | 55 ± 3 | ring opening |
| CC[C@]12S[C@@]1(N)[C@H](C)C2=S | 215 ± 3 | 50 ± 3 |  |
| CCC(=S)/C(N)=C(/C)C=S | 249 ± 3 | 15 ± 3 |  |
| C=C.CC1C(=S)C(S)=C1N | 259 ± 3 | 123 ± 3 | loss of ethylene |
| CCC1(S)C(=N)C(C)=C1S | 285 ± 3 | 48 ± 3 | [1,5] hydrogen shift |


Reactions of CC1=CC/C(=N/O)C1(F)Cl

| product | barrier (kJ/mol) | reaction energy (kJ/mol) | kind |
|---|---|---|---|
| CC1=CCC(N=O)=C1F.Cl | 149 ± 3 | 111 ± 3 | loss of hydrogen chloride |
| CC1=CCC(N=O)=C1Cl.F | 173 ± 3 | 85 ± 3 | loss of hydrogen fluoride |
| CC1=C(F)/C(=N\O)C=C1.Cl | 178 ± 3 | 73 ± 3 | loss of hydrogen chloride |
| CC1=CC/C(=[NH+]/[O-])C1(F)Cl | 242 ± 3 | 51 ± 3 | [1,2] hydrogen shift |
| CC1=CC[C@H](N=O)[C@@]1(F)Cl | 329 ± 3 | 61 ± 3 | [1,3] hydrogen shift |


Reactions of C/C(CCCS)=N\CO

| product | barrier (kJ/mol) | reaction energy (kJ/mol) | kind |
|---|---|---|---|
| CC1(NCO)CCCS1 | 121 ± 3 | -57 ± 3 |  |
| C=O.CC(=N)CCCS | 181 ± 3 | 62 ± 3 | loss of formaldehyde |
| C=NC(=C)CCCS.O | 234 ± 3 | 69 ± 3 | loss of water |
| C/C(=C\CCS)NCO | 273 ± 3 | 10 ± 3 | [1,3] hydrogen shift |


Reactions of CC1NCCP1.O=C1CCNN1

| product | barrier (kJ/mol) | reaction energy (kJ/mol) | kind |
|---|---|---|---|
| C[C@H]1NCCP1[C@@]1(O)CCNN1 | 209 ± 4 | -14 ± 4 | addition |


Reactions of CSC1([SiH3])OC=NS1

| product | barrier (kJ/mol) | reaction energy (kJ/mol) | kind |
|---|---|---|---|
| C/[S+]=C(\[SiH3])S/N=C\[O-] | 112 ± 2 | 48 ± 2 | ring opening |
| CS.[SiH2]=C1OC=NS1 | 249 ± 2 | 158 ± 2 | loss of methanethiol |
| CC1([SiH3])OC=NSS1 | 288 ± 3 | -22 ± 2 |  |
| CSC(=[SiH2])S/N=C\O | 331 ± 2 | 92 ± 3 |  |


Reactions of C/C(=C/O)C(C)(C)C

| product | barrier (kJ/mol) | reaction energy (kJ/mol) | kind |
|---|---|---|---|
| C.CC(C)=C(C)C=O | 256 ± 1 | 22 ± 1 | loss of methane |
| CC(C=O)C(C)(C)C | 272 ± 1 | -40 ± 1 |  |